Easiest computed reactions found for NCCCBr, by partner (gas phase, electronic energies; relative to separate molecules; products apart, ions in contact)

| partner | products | barrier (eV) | reaction energy (eV) |
|---|---|---|---|
| methylenetrimethylphosphorane | CP(C)(C)(C)NCCCBr | 0.95 ± 0.03 | -0.28 ± 0.03 |
| nitrone | CN(O)CNCCCBr | 1.06 ± 0.03 | -0.70 ± 0.03 |
| phosphaethene | CPNCCCBr | 1.20 ± 0.02 | -1.39 ± 0.02 |
| hydroxylamine | C=CCN.[Br-].[NH3+]O | 1.49 ± 0.02 | -0.02 ± 0.02 |
| 2-methoxybutadiene | C=CC(Br)(CCCCN)OC | 1.59 ± 0.03 | -0.76 ± 0.03 |
| silane | [H][H].[SiH3]NCCCBr | 1.76 ± 0.02 | -0.28 ± 0.02 |
| isoprene | CC(C)=CCC(CN)CBr | 2.26 ± 0.09 | -0.95 ± 0.03 |
| cyclopentadiene | NC[C@H](CBr)[C@@H]1C=CCC1 | 2.29 ± 0.09 | -0.85 ± 0.03 |